[3,3] sigmatropic shift, calculated reaction energy and barrier (gas phase, no zero-point energy; closed-shell steps only; from a machine-learned potential, ±0.7 kcal/mol)

(reaction energy, barrier; kcal/mol)
C=C(C)CP(S)C(=C)Br → C=C(C)CC/C(Br)=P/S: 0, 24
C=NCc1ccc(Cl)cc1 → C=NCC1C=C=CC=C1Cl: 76, 100
C=NCCc1ccccc1 → C=NCC1C=CC=CC1=C: 31, 45
CO/C=N/CNC(C)=O → C=NC(OC)OC(C)=N: 25, 46